Isomers by computed energy, eV (gas phase, electronic energies; best shapes found; machine-learned potential)

| isomer | energy |
|---|---|
| CN1CC(O)=C(S)C1Cl | 0.00 |
| C=C(O)C(S)(Cl)/C=N/C | 0.78 ± 0.03 |
| C=N[C@@H]1[C@](C)(O)[C@@]1(S)Cl | 1.21 ± 0.03 |

---

| isomer | energy |
|---|---|
| CC[C@@H](C)C[Si@](C)(Br)OC | 0.00 |
| CC(C)[C@@H](C)[C@H](Br)[Si@H](C)O | 1.08 ± 0.03 |
| CC[C@@H](C)[C@H](Br)[Si@H](C)OC | 1.71 ± 0.03 |

---

| isomer | energy |
|---|---|
| CBN(C)C | 0.00 |
| C[BH-]1C[NH+]1C | 1.11 ± 0.02 |
| C=[N+](C)[BH2-]C | 1.38 ± 0.02 |

---

| isomer | energy |
|---|---|
| C=C1C/C(=C\C)C(O)/C1=N/O | 0.00 |
| C[C@@H]1/C(=N\O)[C@]2(C)C[C@]12C=O | 0.54 ± 0.03 |
| C/C=C(/C=O)CC(C)=C=NO | 0.74 ± 0.03 |